Loss of hydrogen fluoride: 10 computed examples (electronic energies, gas phase; products apart; closed-shell steps only; from a machine-learned potential, ±0.6 kcal/mol)

(barrier, reaction energy; kcal/mol)
C[C@@](N)(F)[C@@]1(S)CC=N1>>C[C@@]1(N)S[C@@]12CC=N2.F  27.2  +16.1
C#C[C@@]1(C)C[C@@H]1F>>C#CC1(C)C=C1.F  79.5  +36.1
N#CC(F)(Br)C1CC1>>F.N#CC(Br)=C1CC1  75.2  +17.8
CC1(F)CC=CC1=N>>C=C1CC=CC1=N.F  60.9  +14.3
CS[C@@H](C)[C@](N)(F)SC(C)C>>CS/C(C)=C(\N)SC(C)C.F  71.8  +8.4
C=CCC(F)(Cl)NO>>C=CC/C(Cl)=N\O.F  52.2  +5.9
C[C@@H]1C[C@@H](O)[C@@](F)(Cl)C1>>C[C@H]1C=C(Cl)[C@H](O)C1.F  66.4  +14.1
OC(CF)CF>>C=C(O)CF.F  67.0  +9.2
OC(CF)CF>>F.FCC1CO1  69.5  +26.1
CN[C@@]1(F)S[C@@]1(C)S>>C/N=C1/SC1(C)S.F  48.2  +17.2